Calculated reactions, lowest barriers found (gas phase, electronic energies; relative to separate molecules; products apart, ions in contact; closed-shell steps only; machine-learned potential)

Start: CC(=O)NC1C=COC1
- C/C(O)=N\C1C=COC1: Ea = 2.03 ± 0.03 eV, ΔE 0.62 ± 0.03 eV
- CC(=O)N[C@H]1C[C@H]1C=O: Ea = 2.54 ± 0.03 eV, ΔE 0.25 ± 0.03 eV
- CC(N)=O.c1ccoc1: Ea = 2.77 ± 0.03 eV, ΔE 0.11 ± 0.03 eV
- CC(=O)N/C(C)=C/C=O: Ea = 2.87 ± 0.03 eV, ΔE -0.18 ± 0.03 eV
- C=C(O)NC1C=COC1: Ea = 2.90 ± 0.03 eV, ΔE 1.08 ± 0.03 eV
- CC1=N[C@H]2CO[C@H](C2)O1: Ea = 3.13 ± 0.03 eV, ΔE -0.03 ± 0.03 eV
- C.O=C=NC1C=COC1: Ea = 3.79 ± 0.03 eV, ΔE 0.73 ± 0.03 eV
- C=CO/C=C\NC(C)=O: Ea = 4.21 ± 0.09 eV, ΔE 0.67 ± 0.03 eV
- CO/C=C\C=N\C(C)=O: Ea = 4.28 ± 0.03 eV, ΔE 0.92 ± 0.03 eV

Start: C=COCC(=C)S(C)(=O)=O
- C=C(CCC=O)S(C)(=O)=O: Ea = 1.27 ± 0.03 eV, ΔE -0.76 ± 0.03 eV
- C#C.C=C(CO)S(C)(=O)=O: Ea = 3.60 ± 0.03 eV, ΔE 1.46 ± 0.03 eV
- C=COCC1(C)CS1(=O)=O: Ea = 3.62 ± 0.09 eV, ΔE 0.61 ± 0.03 eV

Start: CC(O)CS.CN1CCC1=O
- CNCCC(=O)SCC(C)O: Ea = 1.38 ± 0.03 eV, ΔE -0.72 ± 0.03 eV
- C[C@H](CS)O[C@@]1(O)CCN1C: Ea = 1.71 ± 0.03 eV, ΔE 0.23 ± 0.03 eV

Start: N=C1CSC1(F)/N=C\O
- F.N=C1CS/C1=N/C=O: Ea = 0.62 ± 0.03 eV, ΔE 0.20 ± 0.03 eV
- N=C(CS)/C(F)=N\C=O: Ea = 0.88 ± 0.03 eV, ΔE -0.16 ± 0.03 eV
- NC1(/C(F)=N\C=O)CS1: Ea = 1.60 ± 0.03 eV, ΔE -0.12 ± 0.03 eV
- N=CCS/C(F)=N\C=O: Ea = 2.21 ± 0.03 eV, ΔE -0.02 ± 0.03 eV
- N#CCS/C(F)=N\CO: Ea = 2.48 ± 0.03 eV, ΔE -0.01 ± 0.03 eV
- N#CCS/C(F)=[NH+]/[CH-]O: Ea = 2.48 ± 0.03 eV, ΔE 1.51 ± 0.03 eV

Start: S=C1CC=CCO1
- C=CC=C.O=C=S: Ea = 1.58 ± 0.02 eV, ΔE -0.26 ± 0.02 eV
- SC1=CC=CCO1: Ea = 2.31 ± 0.02 eV, ΔE 0.26 ± 0.02 eV
- S[C@]12C[C@H]1C=CO2: Ea = 2.97 ± 0.02 eV, ΔE 0.77 ± 0.02 eV
- O=C/C=C\CC=S: Ea = 2.98 ± 0.02 eV, ΔE 0.54 ± 0.02 eV
- OC/C=C\C=C=S: Ea = 3.18 ± 0.02 eV, ΔE 1.00 ± 0.02 eV

Start: O=CCC1C(=O)O[N+]1=O
- O=C/C=C/C#[O+].O=[NH+][O-]: Ea = 4.02 ± 0.09 eV, ΔE -0.03 ± 0.03 eV

Start: COC1COCCO1
- CO/C=C/OCCO: Ea = 3.36 ± 0.01 eV, ΔE 0.81 ± 0.01 eV
- COCCOCC=O: Ea = 3.42 ± 0.01 eV, ΔE 0.41 ± 0.01 eV
- C=COCC(O)OC: Ea = 3.61 ± 0.01 eV, ΔE 0.35 ± 0.01 eV
- C=COC(CO)OC: Ea = 3.74 ± 0.01 eV, ΔE 0.45 ± 0.01 eV
- COCC1OCCO1: Ea = 3.87 ± 0.01 eV, ΔE 0.18 ± 0.01 eV
- CCOCC(=O)OC: Ea = 3.95 ± 0.09 eV, ΔE -0.76 ± 0.01 eV

Start: C1=CC(c2ccco2)CO1
- C/C(=C\C=O)c1ccco1: Ea = 2.82 ± 0.02 eV, ΔE -0.33 ± 0.02 eV
- C1=C[C@]23O[C@@H]1[C@@H]1OC[C@H]2[C@@H]13: Ea = 3.06 ± 0.02 eV, ΔE 2.92 ± 0.02 eV
- C1=C[C@]2(OC1)[C@H]1C=CO[C@H]12: Ea = 3.55 ± 0.02 eV, ΔE 1.39 ± 0.02 eV
- C1=C/C(=C2\C=COC2)OC1: Ea = 3.59 ± 0.02 eV, ΔE 0.37 ± 0.02 eV
- C1=C[C@]2(OC1)C1=COC[C@H]12: Ea = 4.41 ± 0.02 eV, ΔE 2.71 ± 0.02 eV